Isomers by computed energy, kcal/mol (electronic energies, gas phase; best shapes found; ±0.8 kcal/mol)

CC1=CN=CCC1OC#N < CC1=C(OC#N)CCN=C1 < C=N/C=C(/C)C(=C)OC#N
0.0, 1.4, 24.6

C#CC(C)(CC(=O)Cl)C(N)=O < C=C=C(CC(=O)Cl)C(=N)OC < C#CC(CC(=O)Cl)C(=N)OC < C#C/C(CC(=O)Cl)=C(\N)OC < C#C/C(=C(\N)OC)C(Cl)C=O
0.0, 21.9, 26.0, 30.7, 44.1